Computed barriers for different R in [R]C1OC1OC(F)(F)F (gas phase, no zero-point energy; closed-shell steps only; lowest routes found; machine-learned potential)

R = bromo: FC(F)(F)O[C@@H]1O[C@@H]1Br → O=C(CBr)OC(F)(F)F

| R | barrier (kcal/mol) | reaction energy (kcal/mol) |
|---|---|---|
| 2-thienyl | 47 ± 2 | -34 ± 1 |
| H | 61 ± 2 | -39 ± 1 |
| bromo | 63 ± 2 | -35 ± 1 |
| chloro | 63 ± 2 | -33 ± 1 |
| benzyl | 63 ± 2 | -35 ± 1 |